Easiest reactions found, calculated (gas phase, no zero-point energy; reactants and products apart; closed-shell steps only; machine-learned potential)

# Br.CS(=O)(=O)Cl

| product | barrier (kcal/mol) | reaction energy (kcal/mol) | kind |
|---|---|---|---|
| CS(=O)(=O)Br.Cl | 47.7 ± 0.4 | -2.1 ± 0.4 |  |
| CBr.O=S(O)Cl | 63.2 ± 0.5 | 2.9 ± 0.4 |  |

# Br.CC(=O)CCS(=O)(=O)Cl

| product | barrier (kcal/mol) | reaction energy (kcal/mol) | kind |
|---|---|---|---|
| CC(O)(Br)CCS(=O)(=O)Cl | 22.3 ± 0.7 | -10.1 ± 0.8 | addition |
| CC(=O)CCS(=O)(=O)Br.Cl | 46.5 ± 0.7 | -2.2 ± 0.7 |  |
| CC(=O)CCS(=O)(O)(Cl)Br | 49.0 ± 0.8 | 42.9 ± 0.8 | addition |
| CC(=O)CCBr.O=S(O)Cl | 59.0 ± 0.7 | 2.9 ± 0.7 |  |

# Br.O=S(=O)(Cl)CCl

| product | barrier (kcal/mol) | reaction energy (kcal/mol) | kind |
|---|---|---|---|
| Cl.O=S(=O)(Br)CCl | 48.9 ± 0.5 | -1.7 ± 0.5 |  |
| ClCBr.O=S(O)Cl | 55.5 ± 0.5 | -0.6 ± 0.5 |  |
| Cl.O=S(=O)(Cl)CBr | 69.7 ± 0.5 | -2.5 ± 0.5 |  |

# Br.COCCS(=O)(=O)Cl

| product | barrier (kcal/mol) | reaction energy (kcal/mol) | kind |
|---|---|---|---|
| COCCS(=O)(=O)Br.Cl | 47.6 ± 0.7 | -2.1 ± 0.7 |  |
| COCCBr.O=S(O)Cl | 58.7 ± 0.6 | 1.6 ± 0.6 |  |

# Br.N#CCCS(=O)(=O)Cl

| product | barrier (kcal/mol) | reaction energy (kcal/mol) | kind |
|---|---|---|---|
| N=C(Br)CCS(=O)(=O)Cl | 30.5 ± 0.6 | -7.0 ± 0.7 | addition |
| Cl.N#CCCS(=O)(=O)Br | 50.1 ± 0.7 | -2.2 ± 0.6 |  |

# Br.C#CCCS(=O)(=O)Cl

| product | barrier (kcal/mol) | reaction energy (kcal/mol) | kind |
|---|---|---|---|
| C=C(Br)CCS(=O)(=O)Cl | 35.8 ± 0.6 | -33.0 ± 0.7 | addition |
| O=S(=O)(Cl)CC/C=C/Br | 44.5 ± 0.6 | -30.8 ± 0.7 | addition |

# Br.O=S(=O)(Cl)CC1CC1

| product | barrier (kcal/mol) | reaction energy (kcal/mol) | kind |
|---|---|---|---|
| O=S(=O)(Cl)CCCCBr | 48.3 ± 0.7 | -26.4 ± 0.6 |  |

# Br.O=S(=O)(Cl)CCF

| product | barrier (kcal/mol) | reaction energy (kcal/mol) | kind |
|---|---|---|---|
| Cl.O=S(=O)(Br)CCF | 47.7 ± 0.6 | -2.1 ± 0.6 |  |
| FCCBr.O=S(O)Cl | 58.6 ± 0.6 | 0.2 ± 0.6 |  |
| O=S(Cl)CCF.OBr | 69.3 ± 0.6 | 39.1 ± 0.6 |  |

# Br.O=S(=O)(Cl)CC(F)(F)F

| product | barrier (kcal/mol) | reaction energy (kcal/mol) | kind |
|---|---|---|---|
| Cl.O=S(=O)(Br)CC(F)(F)F | 43.9 ± 0.7 | -2.0 ± 0.7 |  |
| O=S(O)(Cl)(Br)CC(F)(F)F | 53.6 ± 0.8 | 42.8 ± 0.8 | addition |
| ClBr.O=S(O)CC(F)(F)F | 59.5 ± 2.1 | 19.2 ± 0.8 |  |
| FC(F)(F)CBr.O=S(O)Cl | 62.4 ± 0.7 | -3.4 ± 0.7 |  |

# Br.COC(=O)CS(=O)(=O)Cl

| product | barrier (kcal/mol) | reaction energy (kcal/mol) | kind |
|---|---|---|---|
| COC(O)(Br)CS(=O)(=O)Cl | 20.5 ± 0.7 | 2.4 ± 0.7 | addition |
| COC(=O)CS(=O)(=O)Br.Cl | 49.9 ± 0.7 | -2.1 ± 0.7 |  |

# Cl.O=S(=O)(Cl)CC1CO1

| product | barrier (kcal/mol) | reaction energy (kcal/mol) | kind |
|---|---|---|---|
| ClCC1CO1.O=S(O)Cl | 58.0 ± 0.6 | 3.5 ± 0.6 |  |

# Cl.O=S(=O)(Cl)CB(O)O

| product | barrier (kcal/mol) | reaction energy (kcal/mol) | kind |
|---|---|---|---|
| O=S(=O)(Cl)C[B-](O)([OH2+])Cl | 27.8 ± 0.6 | 3.7 ± 0.6 | addition |
| O=S(O)Cl.OB(O)CCl | 67.5 ± 0.6 | 8.2 ± 0.7 |  |